Calculated reactions (gas phase, no zero-point energy; relative to separate molecules)

reactant: CC1CPC1=S.CCC(F)S
product: CCCPC(=S)SC(F)CC
barrier: 53.0 ± 0.8 kcal/mol

reactant: CC1(S)CO1.CCC1NP1
product: CCC1N[PH]12CC(C)(S)O2
barrier: 47.0 ± 0.7 kcal/mol

reactant: CC1(S)CO1.CCC1NP1
product: CCC1NP1OC(C)(C)S
barrier: 59.5 ± 2.1 kcal/mol